Lowest calculated barriers found (gas phase, no zero-point energy; relative to the pair in contact; products in contact; closed-shell steps only; from a machine-learned potential, ±0.6 kcal/mol)

reaction, barrier, reaction energy (kcal/mol)
C[Si](C)(C)CC=N.[Br-] >> C=C[NH-].C[Si](C)(C)Br  40  36
N=CC[N+](=O)[O-].[Br-] >> N=CCBr.O=N[O-]  28  18
N=CC[N+](=O)[O-].[Br-] >> C=[N+]([O-])[O-].N=CBr  53  44
N=CC[N+](=O)[O-].[Br-] >> N=CCN=O.[O-]Br  68  65
CC=N.[Br-] >> C.C#N.[Br-]  83  -4